Easiest reactions found, calculated (gas phase, no zero-point energy; relative to the pair in contact; products in contact; ±0.6 kcal/mol)

**C=[NH2+].CCc1ccc[nH]1**
1. C=N.CCC1=CC=C[NH2+]1; reaction energy 11 kcal/mol, activation energy 12 kcal/mol
2. C=N.CCC1=[NH+]CC=C1; reaction energy 1 kcal/mol, activation energy 12 kcal/mol
3. C/C=C1\C=CC=[NH+]1.CN; reaction energy 5 kcal/mol, activation energy 19 kcal/mol
4. CCC1=CC([NH2+]C)C=N1; reaction energy 11 kcal/mol, activation energy 61 kcal/mol
5. CCC1=NC=CC1[NH2+]C; reaction energy 11 kcal/mol, activation energy 62 kcal/mol

**C=[NH2+].CC(=O)Oc1ccc[nH]1**
1. C=N.CC(=O)OC1=[NH+]CC=C1; reaction energy 6 kcal/mol, activation energy 18 kcal/mol
2. C=N.CC(=O)OC1=CCC=[NH+]1; reaction energy 18 kcal/mol, activation energy 22 kcal/mol